Ring closure (ring of 4), calculated (gas phase, no zero-point energy; closed-shell steps only)

(barrier, reaction energy; kJ/mol)
C=C1C=CCSC1>>C1=C2CSCC1C2  297 ± 2  +195 ± 2
C=C(C)C(=O)CCSC>>CSCCC1=C(C)CO1  238 ± 3  +115 ± 3
C=C/C=C1\C=CO1>>C1=CC2(C=CO2)C1  174 ± 1  +45 ± 1
CC(C)=C(C)/C(C)=C\N>>CC1=C(C)C(C)(C)C1N  220 ± 3  +25 ± 3
C=C=c1ocnc1=C>>C=C1CC2=C1OC=N2  193 ± 2  +42 ± 2
BC1C(=N)CCN1O>>N=C1CCN2[OH+][BH2-]C12  29 ± 2  -28 ± 2